Isomers by computed energy, kcal/mol (gas phase, electronic energies; best shapes found)

C=C/C(=C\C=N)C(=C)N < C=C(N)C(=C)C(=C)C=N < C=C(N)C1=CC(N)C1=C < C=C=C(/C=C\N)C(=C)N
0.0, 1.6 ± 0.6, 11.2 ± 0.6, 11.9 ± 0.6

O=C1CC=C(Cl)C1=C=CF < O=C1CCC(Cl)=C1C#CF < OC1=C(C#CF)C(Cl)=CC1 < OC1=CCC(Cl)=C1C#CF < C/C=C(/Cl)C(=C=O)C#CF < O=C1C[C@H]2[C@@H](Cl)[C@@]12C#CF
0.0, 7.8 ± 0.7, 19.9 ± 0.7, 21.8 ± 0.7, 38.0 ± 0.7, 44.1 ± 0.7

COC(=O)[C@H]1C(=O)NC(=O)[C@H]1c1ccco1 < COC(=O)CC(C(=O)N=C=O)c1ccco1 ≈ COC(=O)[C@H]1C(O)=NC(=O)[C@H]1c1ccco1
0.0, 15.7 ± 1.1, 15.7 ± 1.1

CC[C@H](C)N[Si@@H](N)CC < CCC(C)NN[SiH](C)C < CC[SiH2]NNC(C)CC < CC[SiH-]N[NH2+]C(C)CC
0.0, 40.0 ± 0.6, 54.2 ± 0.6, 106.5 ± 0.6

CC[C@H]1OC[C@@H](N)O1 < C[C@H]1COC[C@@H](N)O1 < CCC(N)OCC=O ≈ CCC(OC)OC=N < CCC(O)OCC=N < CCC(O)O/C=C/N < C/C=C/OC(N)CO
0.0, 2.9 ± 0.6, 9.1 ± 0.6, 9.1 ± 0.6, 11.2 ± 0.6, 13.6 ± 0.6, 15.1 ± 0.6

N[C@H]1C(=O)NC(=O)[C@@H]1CCl < N[C@H]1C(O)=NC(=O)[C@@H]1CCl < N[C@H]1C(=O)N=C(O)[C@@H]1CCl < NC(CCCl)C(=O)N=C=O < NCC(CCl)C(=O)N=C=O < NC1C(=O)NC(O)=C1CCl < NC(=O)C(N)C(=C=O)CCl < O=C1N[C@]2(O)N[C@@H]2[C@H]1CCl
0.0, 16.7 ± 0.7, 17.0 ± 0.7, 18.6 ± 0.7, 19.7 ± 0.7, 23.1 ± 0.7, 29.4 ± 0.7, 35.6 ± 0.7

COC(=O)C#CCN < COC(O)=C=C=CN < COC(O)=C=C1CN1
0.0, 28.3 ± 0.6, 44.4 ± 0.6

N#CC[C@H]1C(=O)NC(=O)[C@@H]1S < N=C1C[C@H]2C(=O)NC(=O)[C@@H]2S1 < N#CC[C@H]1C(=O)N=C(O)[C@@H]1S < N#CCCC(S)C(=O)N=C=O ≈ N#CC[C@H]1C(O)=NC(=O)[C@@H]1S < N#CCC(CS)C(=O)N=C=O < N#CCCC(=O)NC(=O)C=S < N#CC/C=C(/O)NC(=O)C=S < N#CCC(C=S)C(=O)N[C]O
0.0, 7.8 ± 0.8, 16.5 ± 0.8, 16.8 ± 0.8, 16.8 ± 0.8, 17.8 ± 0.8, 25.5 ± 0.8, 37.9 ± 0.8, 62.1 ± 0.8

O=C=CCBO < O=C1C=C[BH2-][OH+]1 < O=C(O)C1BC1 < OC(O)=C1BC1 < OC(=[OH+])C1[BH-]=C1
0.0, 18.4 ± 0.5, 34.6 ± 0.4, 59.2 ± 0.4, 62.1 ± 0.4

C=C(C)C(Br)PO < CC(Br)(C=P)CO < C[C@]1(CO)P[C@@H]1Br < C/C(CO)=C(/P)Br < C=C(CO)C(P)Br
0.0, 18.7 ± 0.5, 20.3 ± 0.5, 22.0 ± 0.5, 24.4 ± 0.5